Calculated reactions, lowest barriers found (gas phase, no zero-point energy; reactants and products apart; closed-shell steps only; machine-learned potential, ±0.7 kcal/mol)

CCC(CC)NC(N)F
* CCC(CC)NC=N.F, barrier 24 kcal/mol, energy change +7 kcal/mol
* CCC(CC)/N=C/N.F, barrier 55 kcal/mol, energy change +5 kcal/mol
* CC.CC/C=N/C(N)F, barrier 99 kcal/mol, energy change +18 kcal/mol
* CC[C@@H](C)CN[C@@H](N)F, barrier 113 kcal/mol, energy change 0 kcal/mol


CCCC(F)NC
* CCC/C=N/C.F, barrier 41 kcal/mol, energy change +14 kcal/mol
* CCC/C=N\C.F, barrier 41 kcal/mol, energy change +17 kcal/mol
* CC/C=C/NC.F, barrier 42 kcal/mol, energy change +17 kcal/mol
* C/N=C/F.CCC, barrier 111 kcal/mol, energy change +20 kcal/mol


C=C(C(C)=N)C(C)(C)PO
* C=C1C(C)(N)OPC1(C)C, barrier 36 kcal/mol, energy change -6 kcal/mol
* C=C(/C(C)=[NH+]\P[O-])C(C)C, barrier 80 kcal/mol, energy change +12 kcal/mol


C=C(F)C(C)=O.CC(C)(Br)C#N
* CC1=C(F)CN=C(C(C)(C)Br)O1, barrier 30 kcal/mol, energy change -14 kcal/mol
* C=C(F)C(=C)OC(=N)C(C)(C)Br, barrier 38 kcal/mol, energy change +2 kcal/mol


CN1COCN1C
* CN(C)N(C)C=O, barrier 65 kcal/mol, energy change -15 kcal/mol
* C=NCOCNC, barrier 69 kcal/mol, energy change -6 kcal/mol


B1C=CNC1.C/C=C(\F)CS
* C[C@@H](B1C=CNC1)[C@@H](F)CS, barrier 19 kcal/mol, energy change -31 kcal/mol
* C[C@@H](/C(F)=C/S)[C@@H]1CBCN1, barrier 43 kcal/mol, energy change -4 kcal/mol
* CC[C@@](F)(CS)[C@H]1BCN=C1, barrier 43 kcal/mol, energy change -13 kcal/mol
* CC[C@@](F)(CS)[C@@H]1BCN=C1, barrier 44 kcal/mol, energy change -13 kcal/mol
* C=C[C@@](F)(CS)[C@H]1CBCN1, barrier 45 kcal/mol, energy change -4 kcal/mol
* C[C@@H]([C@H]1BCN=C1)[C@@H](F)CS, barrier 45 kcal/mol, energy change -9 kcal/mol
* C[C@@H]([C@@H]1BCN=C1)[C@@H](F)CS, barrier 45 kcal/mol, energy change -8 kcal/mol
* C=C(F)[C@@H](C)[C@@H]1BCN=C1.S, barrier 48 kcal/mol, energy change +9 kcal/mol